Loss of chloride, calculated (electronic energies, gas phase; products in contact; closed-shell steps only; ±0.6 kcal/mol)

(barrier, reaction energy; kcal/mol)
NC(Cl)SC1CC1 | N=C[SH+]C1CC1.[Cl-] | 65 | 42
C=C[C@@]1(C)C[C@H](Cl)CO1 | C=CC1(C)C=CC[OH+]1.[Cl-] | 82 | 59
COC(C)([O-])CCl | CCC(=O)OC.[Cl-] | 28 | -44
COCCC([O-])(CCCl)OC | C=CC(O)(CCOC)OC.[Cl-] | 49 | -21
COC(C)([O-])CCCl | C=CC(C)(O)OC.[Cl-] | 42 | -27
COC([O-])(CCN)CCCl | C=CC(O)(CCN)OC.[Cl-] | 41 | -10